Lowest calculated barriers found (gas phase, no zero-point energy; reactants and products apart; closed-shell steps only; from a machine-learned potential)

C#[N+][O-].ClCC1CN1

| product | reaction energy (kJ/mol) | barrier (kJ/mol) | kind |
|---|---|---|---|
| C=NOC(CCl)N=C | -146 ± 2 | 291 ± 9 |  |
| C#N.C=N.O=CCCl | -182 ± 2 | 296 ± 9 | loss of hydrogen cyanide |

O=C(O)C1CN1.c1ccoc1

| product | reaction energy (kJ/mol) | barrier (kJ/mol) | kind |
|---|---|---|---|
| O=C(O[C@H]1CC=CO1)[C@@H]1CN1 | -7 ± 3 | 171 ± 3 | addition |
| O=C(O[C@H]1C=COC1)[C@H]1CN1 | 6 ± 3 | 176 ± 3 | addition |
| O=C(O)[C@H]1CN1[C@H]1C=CCO1 | -9 ± 3 | 257 ± 3 | addition |
| O=C(O)[C@H]1N[C@@H]1[C@H]1C=CCO1 | -27 ± 3 | 268 ± 3 | addition |
| O=C(O)[C@H]1N[C@@H]1[C@@H]1C=CCO1 | -26 ± 3 | 280 ± 3 | addition |
| O/C(OC1CC=CO1)=C1/CN1 | 161 ± 3 | 280 ± 3 | addition |

c1ccoc1.c1csc(C2CN2)c1

| product | reaction energy (kJ/mol) | barrier (kJ/mol) | kind |
|---|---|---|---|
| C1=C[C@@H]2O[C@H]1[C@H]1C=C([C@H]3CN3)S[C@H]12 | 20 ± 4 | 146 ± 4 | [4+2] cycloaddition |
| C1=C[C@@H]2[C@H](O1)[C@@]1([C@@H]3CN3)C=C[C@@H]2S1 | 34 ± 4 | 164 ± 4 | [4+2] cycloaddition |
| C1=C[C@](c2ccoc2)([C@H]2CN2)SC1 | -14 ± 4 | 259 ± 4 | addition |

CC#CC1CN1.c1ccoc1

| product | reaction energy (kJ/mol) | barrier (kJ/mol) | kind |
|---|---|---|---|
| CC1=C([C@H]2CN2)[C@@H]2C=C[C@H]1O2 | -49 ± 3 | 120 ± 3 | [4+2] cycloaddition |
| C=C=C([C@H]1C=COC1)[C@H]1CN1 | -18 ± 3 | 183 ± 3 | addition |
| C=C=C([C@H]1C=COC1)[C@@H]1CN1 | -17 ± 3 | 183 ± 3 | addition |
| CC1=C=CNC[C@H]2OC=C[C@@H]12 | -93 ± 3 | 248 ± 3 |  |
| CC#C[C@]1([C@H]2C=CCO2)CN1 | -30 ± 3 | 258 ± 3 | addition |
| CC#C[C@H]1N[C@@H]1[C@@H]1C=CCO1 | -26 ± 3 | 270 ± 3 | addition |
| CC#C[C@H]1CN1[C@H]1C=CCO1 | -8 ± 3 | 273 ± 3 | addition |

SC1CN1.c1ccoc1

| product | reaction energy (kJ/mol) | barrier (kJ/mol) | kind |
|---|---|---|---|
| C1=C[C@H](S[C@H]2CN2)OC1 | -31 ± 3 | 145 ± 3 | addition |
| S[C@]1([C@H]2C=CCO2)CN1 | -37 ± 3 | 254 ± 3 | addition |
| S[C@H]1CN1[C@H]1C=CCO1 | -22 ± 3 | 260 ± 3 | addition |
| S[C@H]1CN1[C@@H]1CC=CO1 | -27 ± 3 | 332 ± 3 | addition |

NN.OC1CN1

| product | reaction energy (kJ/mol) | barrier (kJ/mol) | kind |
|---|---|---|---|
| C1=NC1.NN.O | 96 ± 2 | 206 ± 2 | loss of water |
| NNC1CN1.O | -36 ± 2 | 320 ± 3 |  |

N#Cc1ccc(C2CN2)cc1.NN

| product | reaction energy (kJ/mol) | barrier (kJ/mol) | kind |
|---|---|---|---|
| N=C(NN)c1ccc(C2CN2)cc1 | -69 ± 4 | 210 ± 4 | addition |
| N#CC1=CC[C@](NN)([C@H]2CN2)C=C1 | 60 ± 4 | 253 ± 4 | addition |

COC1CN1.NN

| product | reaction energy (kJ/mol) | barrier (kJ/mol) | kind |
|---|---|---|---|
| COC(CN)NN | -148 ± 2 | 230 ± 2 |  |

NN.O=C(O)C1CN1

| product | reaction energy (kJ/mol) | barrier (kJ/mol) | kind |
|---|---|---|---|
| NNC(=O)C1CN1.O | -31 ± 2 | 150 ± 2 |  |
| C1CN1.NN.O=C=O | -3 ± 2 | 197 ± 2 | loss of carbon dioxide |

CSC1CN1.NN

| product | reaction energy (kJ/mol) | barrier (kJ/mol) | kind |
|---|---|---|---|
| CS.NNC1CN1 | 1 ± 2 | 281 ± 2 |  |

CC(=O)C1CN1.NN

| product | reaction energy (kJ/mol) | barrier (kJ/mol) | kind |
|---|---|---|---|
| C[C@](O)(NN)[C@H]1CN1 | -37 ± 2 | 119 ± 2 | addition |
| CC(=O)C(CN)NN | -123 ± 2 | 251 ± 9 |  |
| C.NNC(=O)C1CN1 | -73 ± 2 | 264 ± 2 |  |

COC(=O)C1CN1.[N-]=[N+]=N

| product | reaction energy (kJ/mol) | barrier (kJ/mol) | kind |
|---|---|---|---|
| COC(=O)C(CN)N=[N+]=[N-] | -109 ± 3 | 176 ± 3 |  |
| C=NN=N.COC(=O)C=N | 38 ± 3 | 250 ± 9 |  |
| C=N.COC(=O)/C=N/N=N | 57 ± 3 | 287 ± 9 |  |
| COC(=O)C(N)CN=[N+]=[N-] | -108 ± 3 | 311 ± 9 |  |